Ring closure (ring of 5): 4 computed examples (gas phase, no zero-point energy; machine-learned potential)

(barrier, reaction energy; kJ/mol)
C=C=C(N)N=C=C=NS | C=C1C(=[NH2+])N=C=C1[N-]S | 73 ± 3 | -80 ± 9
C=CC#CNC(=C)C | C=CC1=[C-][NH+]=C(C)C1 | 162 ± 2 | 39 ± 2
C=C=NC(=C)OCSC | CSCOC1=N[C]CC1 | 204 ± 3 | 90 ± 3
C=CC(=C)P(O)C#CCCl | C=CC1=P(O)=C=C(CCl)C1 | 223 ± 9 | 139 ± 9